Loss of hydrogen bromide, calculated barrier and reaction energy (gas phase, electronic energies; products apart; closed-shell steps only; machine-learned potential, ±0.6 kcal/mol)

barrier, reaction energy in kcal/mol
F[C@]1(Br)CON2C[C@@H]2N1 | Br.FC1=NC2CN2OC1 | 25.7 | 11.2
C=C1O[C@H](C)C[C@@]1(O)Br | Br.C=C1OC(C)CC1=O | 28.2 | 7.6
C=C(F)C(C)(O)Br | Br.C=C(F)C(C)=O | 30.5 | 8.4
F[C@]1(Br)CON2C[C@@H]2N1 | Br.FC1=CON2CC2N1 | 34.5 | 25.4
C=C(F)C(C)(O)Br | Br.C=C(O)C(=C)F | 36.2 | 18.1
C[C@]1(O)CP[C@H](Br)CO1 | Br.CC1(O)CP=CCO1 | 47.9 | 19.7
C[C@H](F)[C@@H](O)Br | Br.C/C(F)=C/O | 49.2 | 20.1
CCOC(C=O)(CC)CCBr | Br.C=CC(C=O)(CC)OCC | 58.2 | 21.4
C/N=C(\Cl)CCBr | Br.C=C/C(Cl)=N/C | 59.1 | 19.2
C=CC(F)(CC)CCCBr | Br.C=CCC(F)(C=C)CC | 59.4 | 22.0
CC(CCCl)CCBr | Br.C=CC(C)CCCl | 60.1 | 20.0
CC/C(Br)=C(/O)C(C)O | Br.CCC(=C=O)C(C)O | 66.1 | 16.2